Calculated reactions and barriers (electronic energies, gas phase; relative to separate molecules; machine-learned potential)

C=[C:1]=CNC(C)=O.[NH3:2]>>[CH2-]/[C:1](=C\NC(C)=O)[NH3+:2]
formed C1–N2
activation energy 136 ± 2 kJ/mol   energy change 119 ± 2 kJ/mol

* * *

C=[C:1]=CCN.[NH3:2]>>[CH2-]/[C:1](=C\CN)[NH3+:2]
formed C1–N2
activation energy 144 ± 2 kJ/mol   energy change 126 ± 2 kJ/mol

* * *

C=[C:1]=CC(F)(F)F.[NH3:2]>>[CH2-]/[C:1](=C/C(F)(F)F)[NH3+:2]
formed C1–N2
activation energy 102 ± 2 kJ/mol   energy change 71 ± 2 kJ/mol

FC(F)(F)C=C=[CH2:1].[NH3:2]>>FC(F)(F)/C=[C-]\[CH2:1][NH3+:2]
formed C1–N2
activation energy 172 ± 2 kJ/mol   energy change 160 ± 2 kJ/mol

FC(F)(F)C=[C:1]=[CH2:2].[NH3:3]>>FC(F)(F)/C=[CH:1]\[CH-:2][NH3+:3]
broken C2–H4; formed C1–H4, C2–N3
activation energy 270 ± 2 kJ/mol   energy change 59 ± 2 kJ/mol

* * *

CCC=C=[CH2:1].[NH3:2]>>CC/C=[C-]/[CH2:1][NH3+:2]
formed C1–N2
activation energy 210 ± 2 kJ/mol   energy change 193 ± 2 kJ/mol

* * *

C=[C:1]=CC(F)F.[NH3:2]>>[CH2-]/[C:1](=C\C(F)F)[NH3+:2]
formed C1–N2
activation energy 118 ± 2 kJ/mol   energy change 100 ± 2 kJ/mol

* * *

C=[C:1]=Cc1ccncc1.[NH3:2]>>C=[C:1](C=C1C=C[N-]C=C1)[NH3+:2]
formed C1–N2
activation energy 109 ± 3 kJ/mol   energy change 91 ± 3 kJ/mol

C=C=C[c:1]1ccnc[cH:2]1.[NH3:3]>>C=C=C[C:1]1([NH2:3])C=CN=C[CH2:2]1
broken N3–H4; formed C1–N3, C2–H4
activation energy 287 ± 3 kJ/mol   energy change 85 ± 3 kJ/mol

* * *

C=[C:1]=CC(C)=[CH2:2].[NH3:3]>>C=[CH:1]/C=C(/C)[CH2:2][NH2:3]
broken N3–H4; formed C1–H4, C2–N3
activation energy 197 ± 2 kJ/mol   energy change -100 ± 2 kJ/mol

C=[C:1]=CC(C)=[CH2:2].[NH3:3]>>C=[C:1](C=C(C)[CH3:2])[NH2:3]
broken N3–H4; formed C1–N3, C2–H4
activation energy 234 ± 2 kJ/mol   energy change -128 ± 2 kJ/mol

C=C=C[C:1](C)=[CH2:2].[NH3:3]>>C=C=C[C:1](C)([CH3:2])[NH2:3]
broken N3–H4; formed C1–N3, C2–H4
activation energy 260 ± 2 kJ/mol   energy change -54 ± 2 kJ/mol

* * *

C=[C:1]=CC(=O)OC.Nc1cccc[cH:2]1>>C=[C:1](/C=C(/[O-])OC)[CH:2]1C=CC=CC1=[NH2+]
formed C1–C2
activation energy 106 ± 4 kJ/mol   energy change 97 ± 4 kJ/mol

* * *

C=C=C[CH:1]=[O:2].c1cc[cH:4]c([NH2:3])c1>>C=C=C[C@H:1]([OH:2])[C@@H:4]1C=CC=CC1=[NH:3]
broken N3–H5; formed C1–C4, O2–H5
activation energy 156 ± 4 kJ/mol   energy change 63 ± 4 kJ/mol

O=CC=[C:1]=[CH2:2].c1cc[cH:4]c([NH2:3])c1>>O=C/C=[CH:1]\[CH2:2][CH:4]1C=CC=CC1=[NH:3]
broken N3–H5; formed C1–H5, C2–C4
activation energy 181 ± 4 kJ/mol   energy change -23 ± 4 kJ/mol

N[c:3]1cccc[cH:4]1.O=C[CH:1]=C=[CH2:2]>>N[C@@H:3]1C=CC=C[C@H:4]1[CH2:2]C#[C:1]C=O
broken C1–H5; formed C2–C4, H5–C3
activation energy 236 ± 4 kJ/mol   energy change 80 ± 4 kJ/mol

N[c:2]1cc[cH:3]cc1.O=CC=C=[CH2:1]>>N[C@H:2]1C=C[C@H:3]([CH:1]=C=CC=O)C=C1
broken C1–H4; formed C1–C3, H4–C2
activation energy 338 ± 4 kJ/mol   energy change 73 ± 4 kJ/mol

* * *

C=[C:2]=[CH:1]C#N.c1cc[cH:4]c([NH2:3])c1>>C=[CH:2][C@@H:1](C#N)[C@@H:4]1C=CC=CC1=[NH:3]
broken N3–H5; formed C1–C4, C2–H5
activation energy 163 ± 4 kJ/mol   energy change -36 ± 4 kJ/mol

* * *

C=[C:2]=[CH:1]CC(C)=O.N[c:3]1cc[cH:4]cc1>>C=[C:2]1[C@H:1](CC(C)=O)[C@:3]2(N)C=C[C@H:4]1C=C2
formed C1–C3, C2–C4
activation energy 134 ± 4 kJ/mol   energy change -42 ± 4 kJ/mol

C=[C:1]=C[CH2:2]C(C)=O.Nc1ccc[cH:3][cH:4]1>>C=[C:1](/C=[CH:2]/C(C)=O)[CH:4]1C(N)=CC=C[CH2:3]1
broken C2–H5; formed C1–C4, H5–C3
activation energy 212 ± 4 kJ/mol   energy change -40 ± 4 kJ/mol

* * *

FC(F)C=[C:1]=[CH2:2].c1cc[cH:4]c([NH2:3])c1>>FC(F)/C=[CH:1]\[CH2:2][CH:4]1C=CC=CC1=[NH:3]
broken N3–H5; formed C1–H5, C2–C4
activation energy 181 ± 4 kJ/mol   energy change -30 ± 4 kJ/mol